Partners for NC(=O)C=O: lowest calculated barriers found (electronic energies, gas phase; relative to separate molecules; ±2 kJ/mol)

| partner | products | barrier (kJ/mol) | reaction energy (kJ/mol) |
|---|---|---|---|
| hydrogen bromide | N[C@@]1(O)O[C@@H]1Br | 97 | 82 |
| formic acid | NC(O)(C=O)OC=O | 42 | 21 |
| 1,3-butadiene | NC1(C=O)CC=CCO1 | 137 | -32 |
| acetic acid | CC(=O)OC(N)(O)C=O | 61 | 22 |
| phosphine | NC(=O)C(O)P | 158 | -68 |
| hydrogen sulfide | [NH2+]=C(O)C([O-])S | 91 | 85 |
| hydrazine | N=C(O)C(O)NN | 80 | -36 |
| pyrrole | NC(=O)[C@@H](O)[C@@H]1C=CN=C1 | 149 | -3 |
| water | NC(=O)C(O)O | 138 | -52 |
| N,N-dimethylvinylamine | CC(OC(=N)C=O)N(C)C | 94 | -6 |